[1,5] shift of a group: 6 computed examples (gas phase, electronic energies; closed-shell steps only; machine-learned potential)

reaction energy, barrier in kcal/mol
- C=N/C=C1\SCN1O → O/N=C1\C=NCCS1: -30.7 ± 0.6, 47.3 ± 2.1
- C=C1CSC=C1CF → FCC(C=S)=C1CC1: 35.1 ± 0.6, 60.6 ± 0.6
- CO/N=C(\C=S)C(C)C → CS/C=C(\N=O)C(C)C: 5.0 ± 0.7, 65.0 ± 0.6
- CC/C(NC)=C(\N=O)OP → C=C(NC)/C(=N\OC)OP: 4.2 ± 0.7, 66.9 ± 0.7
- CC1=CC(C(F)=S)=NCC1N → CC1=CCN(N)C(C(F)=S)=C1: 24.4 ± 0.8, 68.3 ± 2.1
- C=CC(=O)/N=N\CC → C=C/C(=N/N=C)OC: 6.6 ± 0.6, 73.2 ± 0.6